[R]C([O-])(C=C)C=C ([1,4] hydrogen shift): computed barriers for 27 substituents R (gas phase, no zero-point energy; lowest routes found)

R = hydroxy: C=CC([O-])(O)C=C → [CH-]=CC(O)(O)C=C

R,barrier / kcal/mol,reaction energy / kcal/mol
H,19.9 ± 0.3,17.8 ± 0.2
methyl,20.0 ± 0.3,18.0 ± 0.3
vinyl,20.6 ± 0.3,19.1 ± 0.3
cyclobutyl,20.6 ± 0.4,19.1 ± 0.4
acetyl,20.7 ± 0.4,19.6 ± 0.4
cyclopropyl,21.1 ± 0.4,20.0 ± 0.4
tert-butyl,21.1 ± 0.5,19.7 ± 0.5
ethyl,21.1 ± 0.3,19.4 ± 0.3
allyl,21.2 ± 0.4,19.9 ± 0.4
isopropyl,21.2 ± 0.4,19.0 ± 0.4
amino,21.7 ± 0.5,19.9 ± 0.5
4-fluorophenyl,22.1 ± 0.9,21.4 ± 0.9
methoxymethyl,22.2 ± 0.4,21.0 ± 0.4
4-chlorophenyl,22.3 ± 0.9,21.7 ± 0.9
cyano,22.7 ± 0.6,22.4 ± 0.6
4-(trifluoromethyl)phenyl,22.8 ± 1.1,22.2 ± 1.1
carboxymethyl,23.1 ± 0.4,21.4 ± 0.4
4-methoxyphenyl,23.2 ± 0.6,21.4 ± 0.6
benzyl,23.4 ± 0.5,21.3 ± 0.5
dimethylphosphino,23.6 ± 0.6,23.0 ± 0.6
cyanomethyl,23.9 ± 0.6,23.2 ± 0.6
2-thienyl,24.0 ± 0.8,23.2 ± 0.8
chloromethyl,24.0 ± 0.6,22.2 ± 0.6
hydroxymethyl,25.0 ± 0.3,24.7 ± 0.3
methoxy,25.1 ± 0.3,23.8 ± 0.3
oxiranyl,25.2 ± 0.4,24.3 ± 0.4
hydroxy,25.2 ± 0.3,23.6 ± 0.3